Computed reactions and their energies (gas phase, no zero-point energy; relative to separate molecules; closed-shell steps only; from a machine-learned potential, ±0.6 kcal/mol)

Reactant: C[C@@H]1SCC[C@@H](O)C1=O
Product: C/C=C(/O)C(O)CC=S
Reaction energy: +31 kcal/mol

Reactant: C[C@@H]1SCC[C@@H](O)C1=O
Product: C/C=C(\O)C(O)CC=S
Reaction energy: +30 kcal/mol

Reactant: C[C@@H]1SCC[C@@H](O)C1=O
Product: CCSC(C)C(=O)C=O
Reaction energy: +16 kcal/mol

* * *

Reactant: C=CC1CCC1.CNC
Product: CC(C1CCC1)N(C)C
Reaction energy: -21 kcal/mol

Reactant: C=CC1CCC1.CNC
Product: CN(C)CCC1CCC1
Reaction energy: -20 kcal/mol